Ring closure (ring of 6): 4 computed examples (electronic energies, gas phase; closed-shell steps only; from a machine-learned potential, ±0.6 kcal/mol)

(reaction energy; kcal/mol)
C=N/C=C(/CC)C(=C)C → CCC1=C(C)CCN=C1: -23.9
Nc1ccc(C(=C=O)CCl)cc1 → NC12C=CC(=C(CCl)C1=O)C=C2: 82.1
C=N/C=C1\C=CCOS1 → C1=NCC2C=C1SOC2: 26.2
O=C=C(CCO)c1ccccc1 → O=C1C(CCO)=C2C=CC1C=C2: 82.2